Loss of hydrogen fluoride, calculated barrier and reaction energy (gas phase, no zero-point energy; products apart; closed-shell steps only)

barrier, reaction energy in kcal/mol
OC(F)(CNS)N[SiH3]>>F.O=C(CNS)N[SiH3]  26.8 ± 0.6  -2.1 ± 0.6
C=C/C(F)=C(/C)CC>>C=C=C=C(C)CC.F  81.3 ± 0.6  33.7 ± 0.6
C#CCNF>>C#CN=C.F  58.9 ± 2.1  -27.7 ± 0.4
C[C@@H]1P(F)[C@]1(Br)C#N>>CC1=PC1(Br)C#N.F  70.6 ± 0.6  37.5 ± 0.6
CC1=C(F)NCCN1C>>CC1=C=NCCN1C.F  72.1 ± 0.6  42.8 ± 0.6
C=C(C)C(C)C(C)(C)F>>C=C(C)C(C)=C(C)C.F  58.8 ± 0.6  16.1 ± 0.6